Calculated relative energies of isomers, kcal/mol (electronic energies, gas phase; best shapes found; from a machine-learned potential, ±0.6 kcal/mol)

OCCCSC(O)=S  0.0
OC1SCCCOS1  18.7
O=CSOCCCS  19.2
O=CSCCCOS  21.1
C=CCOSC(O)S  38.2